Lowest calculated barriers found (gas phase, electronic energies; relative to separate molecules; products apart, ions in contact; machine-learned potential)

# C=CN(C)N1CC1Cl
* C/C=N/C.ClC1C=N1, barrier 41.3 ± 0.6 kcal/mol, ΔE 2.2 ± 0.6 kcal/mol
* C/C=N/C.ClC1=NC1, barrier 44.9 ± 0.7 kcal/mol, ΔE 2.9 ± 0.6 kcal/mol
* C/C=N\C.ClC1C=N1, barrier 46.9 ± 0.7 kcal/mol, ΔE 5.7 ± 0.6 kcal/mol
* C/C=N\C.ClC1=NC1, barrier 49.6 ± 0.8 kcal/mol, ΔE 6.5 ± 0.6 kcal/mol
* C/N=C/CC/N=C/Cl, barrier 58.6 ± 0.7 kcal/mol, ΔE -40.1 ± 0.6 kcal/mol
* C=C[NH+](C)N1C[C-]1Cl, barrier 61.9 ± 0.6 kcal/mol, ΔE 60.1 ± 0.6 kcal/mol  ([1,3] hydrogen shift)
* C=C[NH+](C)N1[CH-]C1Cl, barrier 65.1 ± 0.6 kcal/mol, ΔE 62.5 ± 0.6 kcal/mol  ([1,3] hydrogen shift)

* * *

# Br.CCNC(C)=O
* CCNC(C)(O)Br, barrier 5.2 ± 0.5 kcal/mol, ΔE 2.2 ± 0.5 kcal/mol  (addition)
* CC(=N)O.CCBr, barrier 42.4 ± 0.5 kcal/mol, ΔE 9.2 ± 0.5 kcal/mol
* C=C.CC(=[NH2+])O.[Br-], barrier 64.4 ± 0.5 kcal/mol, ΔE 7.3 ± 0.5 kcal/mol  (loss of bromide)
* C=C(O)[NH2+]CC.[Br-], barrier 68.9 ± 0.5 kcal/mol, ΔE 27.9 ± 0.5 kcal/mol
* CBr.CCN.[C-]#[O+], barrier 88.9 ± 0.5 kcal/mol, ΔE 25.1 ± 0.5 kcal/mol  (loss of bromomethane)

* * *

# CO/N=C1\NS1.N=C(N)CCS
* CONC1(N/C(N)=C\CS)NS1, barrier 33.4 ± 0.9 kcal/mol, ΔE -13.8 ± 0.8 kcal/mol  (addition)
* CONC1(SCCC(=N)N)NS1, barrier 40.3 ± 0.9 kcal/mol, ΔE -21.2 ± 0.8 kcal/mol  (addition)

* * *

# N=C(F)CF.OC1=CN=C=C1
* N[C@@](F)(CF)[C@@H]1N=C=CC1=O, barrier 8.7 ± 2.1 kcal/mol, ΔE -34.1 ± 2.1 kcal/mol  (addition)
* OC1=CC2=N[C@@H]1N[C@]2(F)CF, barrier 17.4 ± 2.2 kcal/mol, ΔE -2.9 ± 2.2 kcal/mol  ([4+2] cycloaddition)
* OC1=CC2=N[C@@H]1[C@@](F)(CF)N2, barrier 23.0 ± 2.2 kcal/mol, ΔE -2.3 ± 2.2 kcal/mol  ([4+2] cycloaddition)
* OC1C=C=[N+]=C1.[NH-]/C(F)=C\F, barrier 39.2 ± 2.2 kcal/mol, ΔE 19.0 ± 2.1 kcal/mol  (hydrogen transfer between molecules)